Computed reactions, easiest found (gas phase, no zero-point energy; reactants and products apart; closed-shell steps only)

reactant: C1[O+]=C2[BH-]3OC132.O=C(F)C1CN1
product: O=C(F)[C@H]1CN1[C@]12CO[C@H]1BO2
reaction energy: -283 ± 4 kJ/mol
barrier: 97 ± 4 kJ/mol

reactant: NN1CO/C1=C1\C=CCCO1
product: C=[N+](N)/C([O-])=C1/C=CCCO1
reaction energy: -6 ± 3 kJ/mol
barrier: 118 ± 3 kJ/mol

reactant: NN1CO/C1=C1\C=CCCO1
product: C=O.NN=C=C1C=CCCO1
reaction energy: +72 ± 3 kJ/mol
barrier: 214 ± 3 kJ/mol

reactant: NN1CO/C1=C1\C=CCCO1
product: NN1COC1=C=CCCC=O
reaction energy: +87 ± 3 kJ/mol
barrier: 363 ± 3 kJ/mol

reactant: CCC(=N)N(C=O)C(C)=S
product: C=C([S-])/[N+](C=O)=C(\N)CC
reaction energy: +63 ± 3 kJ/mol
barrier: 125 ± 3 kJ/mol

reactant: CCC(=N)N(C=O)C(C)=S
product: C/C(S)=N\C=O.CCC#N
reaction energy: +57 ± 3 kJ/mol
barrier: 144 ± 3 kJ/mol

reactant: CCC(=N)N(C=O)C(C)=S
product: C=C([S-])/[N+](=C\O)C(=N)CC
reaction energy: +136 ± 3 kJ/mol
barrier: 149 ± 3 kJ/mol

reactant: C/C=C1/CC/C(=N/N)CCO1
product: C/C=C(/CCC#[N+][NH-])OCC
reaction energy: +169 ± 3 kJ/mol
barrier: 363 ± 3 kJ/mol

reactant: C/C=C1/CC/C(=N/N)CCO1
product: C/C=C/CC/C(CC=O)=N/N
reaction energy: +12 ± 3 kJ/mol
barrier: 406 ± 3 kJ/mol

reactant: C/N=C/C(=N)N(C)C
product: CNC1N=C1N(C)C
reaction energy: +103 ± 2 kJ/mol
barrier: 213 ± 9 kJ/mol

reactant: C/N=C/C(=N)N(C)C
product: CN=C=C(N)N(C)C
reaction energy: +103 ± 2 kJ/mol
barrier: 236 ± 2 kJ/mol

reactant: C/N=C/C(=N)N(C)C
product: C/N=C/C(=N\C)NC
reaction energy: -5 ± 2 kJ/mol
barrier: 316 ± 2 kJ/mol

reactant: C=C=CO/C=C/OCF
product: C#CCC(C=O)OCF
reaction energy: -87 ± 3 kJ/mol
barrier: 133 ± 3 kJ/mol

reactant: C=C=CO/C=C/OCF
product: C#COCF.C=CC=O
reaction energy: +50 ± 3 kJ/mol
barrier: 288 ± 3 kJ/mol

reactant: C=C=CO/C=C/OCF
product: FCOCC1C=C=CO1
reaction energy: +71 ± 3 kJ/mol
barrier: 323 ± 3 kJ/mol

reactant: C[Si-]1CSC=[NH+]1.NC1=C(F)[SiH2]1
product: C[Si-]1CSC=[N+]1[C@]1(F)[SiH2][C@H]1N
reaction energy: -58 ± 3 kJ/mol
barrier: 315 ± 3 kJ/mol

reactant: CC(N)/N=C/ON
product: CC(N)N(N)C=O
reaction energy: -132 ± 2 kJ/mol
barrier: 206 ± 2 kJ/mol

reactant: CC(N)/N=C/ON
product: C[C@H](N)N[C@@H]1NO1
reaction energy: +49 ± 2 kJ/mol
barrier: 246 ± 2 kJ/mol

reactant: CC(N)/N=C/ON
product: CC=N.N=CON
reaction energy: +70 ± 2 kJ/mol
barrier: 271 ± 2 kJ/mol

reactant: CC(N)/N=C/ON
product: C=C/N=C/ON.N
reaction energy: +73 ± 2 kJ/mol
barrier: 315 ± 2 kJ/mol